Isomers by computed energy, kcal/mol (gas phase, electronic energies; best shapes found; machine-learned potential, ±0.6 kcal/mol)

C=C[SiH](NC)C(C)=O  0
C=C[SiH](NC)C(=C)O  6
C=C1O[C@H](C)[Si@@H]1NC  14
C=C(OCC)/[SiH]=N/C  40

---

C[C@H]1[C@@H](F)C(=O)N1CS  0
CC(NCS)C(F)=C=O  31
CC1[NH2+]CSC([O-])=C1F  39
CC([NH2+]C[S-])C(F)=C=O  54